Lowest calculated barriers found (electronic energies, gas phase; products apart)

**NC(Br)/N=N\C#CCl**
* Br.N=C/N=N\C#CCl, activation energy 22.9 ± 0.6 kcal/mol   ΔE = 18.4 ± 0.6 kcal/mol
* N/C=N\N=C=C(Cl)Br, activation energy 23.7 ± 0.6 kcal/mol   ΔE = -28.0 ± 0.6 kcal/mol
* N/C=N\N=C(/Br)[C]Cl, activation energy 24.8 ± 0.6 kcal/mol   ΔE = 6.1 ± 2.1 kcal/mol
* ClC1=C=N[N-]C(Br)[NH2+]1, activation energy 35.1 ± 0.6 kcal/mol   ΔE = 28.4 ± 0.6 kcal/mol
* C#CCl.N#N.N=CBr, activation energy 35.9 ± 0.6 kcal/mol   ΔE = -43.0 ± 0.6 kcal/mol
* N/C(Br)=N/N=C=CCl, activation energy 44.8 ± 0.6 kcal/mol   ΔE = -31.4 ± 0.6 kcal/mol
* N/C(Br)=N\N=C=CCl, activation energy 47.1 ± 0.6 kcal/mol   ΔE = -31.4 ± 0.6 kcal/mol